Isomers, calculated energies in kcal/mol (gas phase, no zero-point energy; best shapes found; ±0.6 kcal/mol)

C[C@@]12CN[C@@](N)(CO1)C2  0.0
C=C1CNC(N)(CO)C1  5.7
C=C(C)CNC(=N)CO  9.3
C=C(CN)CC(=N)CO  12.9
C[C@@]12CN1[C@](N)(CO)C2  33.8

CC(C)(N)CS  0.0
CCC(C)(N)S  0.0
CCC(C)([NH3+])[S-]  21.7